Isomers by computed energy, kcal/mol (gas phase, no zero-point energy; best shapes found; machine-learned potential, ±0.6 kcal/mol)

CN(CN)C(=O)CS < CO/C(CS)=N/CN < C=NC(N)(CS)OC < COC1(NCN)CS1
0.0, 18.1, 24.3, 29.3